Calculated reactions, lowest barriers found (gas phase, no zero-point energy; products apart; from a machine-learned potential)

C/C=C(/O)SC(C)O[SiH2]C

| product | barrier (kcal/mol) | reaction energy (kcal/mol) | kind |
|---|---|---|---|
| CC=C=O.C[SiH2]OC(C)S | 47.9 ± 0.7 | +17.3 ± 0.7 |  |
| C=CC(O)=S.CCO[SiH2]C | 61.0 ± 2.1 | +10.0 ± 0.7 |  |